Easiest reactions found, calculated (gas phase, no zero-point energy; products apart; from a machine-learned potential)

From C=C(C)C(Br)(CO)C(C)=O
  C=C(C)/C(Br)=C(\C)O.C=O   barrier 46 ± 1 kcal/mol   energy change +28 ± 1 kcal/mol  (loss of formaldehyde)
  C=O.CC(=O)C(Br)=C(C)C   barrier 48 ± 1 kcal/mol   energy change +21 ± 1 kcal/mol  (loss of formaldehyde)
  C=C(C)[C@@]1(Br)CO[C@]1(C)O   barrier 60 ± 1 kcal/mol   energy change +12 ± 1 kcal/mol
  CC(=O)C1(Br)COC1(C)C   barrier 70 ± 1 kcal/mol   energy change +6 ± 1 kcal/mol
  C=C=O.CC(C)=C(Br)CO   barrier 72 ± 1 kcal/mol   energy change +29 ± 1 kcal/mol  (loss of ketene)
  C=C(C)C(Br)(CO)C(=C)O   barrier 74 ± 1 kcal/mol   energy change +14 ± 1 kcal/mol  ([1,3] hydrogen shift)
  C=C1CO[C@@H](C)[C@]1(Br)CO   barrier 86 ± 1 kcal/mol   energy change +6 ± 1 kcal/mol
  C=C(C)C(Br)C(C)=O.C=O   barrier 98 ± 1 kcal/mol   energy change +22 ± 1 kcal/mol  (loss of formaldehyde)


From O[C@@H]1O[C@@]1(F)N=S
  FC#[N+][S-].O=CO   barrier 21 ± 2 kcal/mol   energy change +6 ± 2 kcal/mol  (retro-[2+1] cycloaddition)
  F.O=CC(=O)N=S   barrier 22 ± 2 kcal/mol   energy change -5 ± 2 kcal/mol  (loss of hydrogen fluoride)
  OC1OC(F)=NS1   barrier 25 ± 2 kcal/mol   energy change -47 ± 2 kcal/mol  ([1,3] shift of a group)
  O=CC(O)(F)N=S   barrier 27 ± 2 kcal/mol   energy change -16 ± 2 kcal/mol
  OC1OC(F)=[N+]1[S-]   barrier 32 ± 2 kcal/mol   energy change -8 ± 2 kcal/mol  ([1,2] shift of a group)